Computed reactions, easiest found (gas phase, electronic energies; products apart; closed-shell steps only; machine-learned potential)

Reactant: Cc1ccc(-c2ncccc2S)cc1
Product: CC1=C[C@@H]2Sc3cccnc3[C@H]2C=C1
Reaction energy: 17.6 ± 1.0 kcal/mol
Barrier: 61.4 ± 2.3 kcal/mol

Reactant: Cc1ccc(-c2ncccc2S)cc1
Product: CC1=CC=C2c3ncccc3SC2C1
Reaction energy: 7.8 ± 1.0 kcal/mol
Barrier: 67.9 ± 1.1 kcal/mol

Reactant: Sc1cccnc1C1CCC1
Product: CCC/C=C1\N=CC=CC1=S
Reaction energy: 9.9 ± 0.8 kcal/mol
Barrier: 49.8 ± 0.8 kcal/mol

Reactant: Sc1cccnc1C1CCC1
Product: CC/C=C/c1ncccc1S
Reaction energy: -6.5 ± 0.8 kcal/mol
Barrier: 69.7 ± 2.2 kcal/mol

Reactant: Sc1cccnc1C1CCC1
Product: S=C1C=CC=NC1C1CCC1
Reaction energy: 24.4 ± 0.8 kcal/mol
Barrier: 81.2 ± 0.8 kcal/mol

Reactant: Sc1cccnc1C1CCC1
Product: S[C@@]12C=CC=N[C@@H]1C21CCC1
Reaction energy: 33.5 ± 0.8 kcal/mol
Barrier: 85.4 ± 2.1 kcal/mol

Reactant: OCCc1ccccn1
Product: C=Cc1ccccn1.O
Reaction energy: 12.8 ± 0.6 kcal/mol
Barrier: 62.7 ± 0.6 kcal/mol

Reactant: OCCc1ccccn1
Product: C=C1CC=CC=N1.C=O
Reaction energy: 53.3 ± 0.6 kcal/mol
Barrier: 65.0 ± 0.6 kcal/mol

Reactant: OCCc1ccccn1
Product: C=O.Cc1ccccn1
Reaction energy: 21.3 ± 0.6 kcal/mol
Barrier: 95.2 ± 0.6 kcal/mol

Reactant: OCCc1ccccn1
Product: C1=CC2OCCC2=NC1
Reaction energy: 28.0 ± 0.6 kcal/mol
Barrier: 99.4 ± 0.6 kcal/mol